Isomers by computed energy, kcal/mol (gas phase, electronic energies; best shapes found)

[O-]C=C=[NH+]CF  0
OC#CNCF  0
O[C]/C=N\CF  18 ± 1
O/C=[C-]/[NH+]=C\F  26 ± 1

CN1CNC(S)C1  0
C=NC(S)CNC  11 ± 1
CN1C[NH2+]C([S-])C1  18 ± 1
C[NH+]1CN[C-](S)C1  62 ± 1

N[SiH2]C1=CCN1  0
N[SiH2]C1=[NH+][CH-]C1  26 ± 1
N/[SiH]=C1/[CH-]C[NH2+]1  47 ± 1

CN(C)C[SiH2]O  0
C[N+](C)(C)[SiH2][O-]  3 ± 1
C[NH+](C)C[SiH-]O  42 ± 1

C=C1NOc2cscc21  0
C=C([NH-])C1=C[S+]=CC1=O  6 ± 2
C#Cc1cscc1ON  23 ± 1

C=C(OC)PC(Cl)C(=O)S  0
CO[C@H]1COC(=S)[C@@H](Cl)P1  4 ± 1
CO[C@H]1CO[C@@]2(S)[C@@H](Cl)P12  18 ± 1
CO/C=C\OC(=S)C(P)Cl  21 ± 1
CO[C@@H](CO)P1C(=S)[C@H]1Cl  36 ± 1